Calculated relative energies of isomers, kJ/mol (electronic energies, gas phase; best shapes found; ±3 kJ/mol)

isomer,energy
COC(C)(O)C/C=[NH+]\[O-],0
COC(C)(O)/C=C/NO,34
COC(C)(O)/C=C/[NH2+][O-],144

---

isomer,energy
CCC1=NCC[SiH2]1,0
C/C=C1/NCC[SiH2]1,18
CC1C=[NH+]CC[SiH-]1,111
CC#CNCC[SiH3],178
C/C=C1/[NH2+]C[CH-][SiH2]1,262

---

isomer,energy
C/C(N)=C(/C#N)C(C)C,0
CC(=N)C(C#N)C(C)C,16
CC(C)C1[C]NCC1=N,193

---

isomer,energy
C=C1CC(F)=NC(C)C1,0
CC1=N[C@@]2(F)C[C@@]2(C)C1,51
C=C(/C=C/C)CC(=N)F,53
C=CCC(=C)CC(=N)F,79